Calculated reactions, lowest barriers found (electronic energies, gas phase; reactants and products apart)

Start: CC(=C=O)C=O.c1c[nH]cn1

| product | barrier (kcal/mol) | reaction energy (kcal/mol) |
|---|---|---|
| CC(=C=O)C(=O)C1CNC=N1 | 34.5 ± 0.8 | -9.9 ± 0.8 |
| C[C@H](C=O)C(=O)[C@H]1C=NC=N1 | 47.4 ± 0.8 | -2.1 ± 0.8 |
| CC(=C=O)C(=O)C1C=NCN1 | 51.2 ± 0.8 | +0.1 ± 0.8 |
| CC(C=O)C(=O)C1N=CC=N1 | 51.7 ± 0.8 | -1.4 ± 0.8 |

---

Start: CC(=C=O)CC#N.c1c[nH]cn1

| product | barrier (kcal/mol) | reaction energy (kcal/mol) |
|---|---|---|
| C/C(=C\C#N)C(=O)C1CNC=N1 | 43.9 ± 2.2 | -13.8 ± 0.8 |

---

Start: O=C=CCC(=O)O.c1c[nH]cn1

| product | barrier (kcal/mol) | reaction energy (kcal/mol) |
|---|---|---|
| O=C(O)C/C=C1\O[C@H]2C=N[C@@H]1N2 | 25.0 ± 0.8 | +10.2 ± 0.8 |
| O=C(O)CCC(=O)C1C=NC=N1 | 42.0 ± 0.8 | -14.1 ± 0.8 |
| C1=NCN=C1.O=C=CC=C(O)O | 54.1 ± 0.8 | +39.0 ± 0.8 |

---

Start: O=C=CCC=O.c1c[nH]cn1

| product | barrier (kcal/mol) | reaction energy (kcal/mol) |
|---|---|---|
| O=CC[C@H]1C(=O)[C@@H]2N=C[C@H]1N2 | 36.8 ± 0.8 | -8.4 ± 0.8 |
| O=CC/C=C(\O)C1C=NC=N1 | 43.8 ± 0.8 | -2.4 ± 0.8 |
| O=C/C=C/C(=O)C1CN=CN1 | 44.8 ± 0.9 | -9.3 ± 0.8 |

---

Start: CC=C=O.c1c[nH]cn1

| product | barrier (kcal/mol) | reaction energy (kcal/mol) |
|---|---|---|
| C/C=C(\O)C1C=NC=N1 | 29.9 ± 0.6 | -3.1 ± 0.6 |
| C[C@H]1C(=O)[C@@H]2N=C[C@H]1N2 | 36.4 ± 2.1 | -7.5 ± 0.6 |
| CCC(=O)n1ccnc1 | 39.2 ± 0.6 | -34.3 ± 0.6 |
| CCC(=O)C1C=NC=N1 | 39.3 ± 0.6 | -12.8 ± 0.6 |
| CCC(=O)c1c[nH]cn1 | 48.0 ± 0.7 | -35.1 ± 0.6 |
| CC#COC1CN=CN1 | 51.3 ± 0.6 | +28.8 ± 0.6 |

---

Start: CC(F)=C=O.c1c[nH]cn1

| product | barrier (kcal/mol) | reaction energy (kcal/mol) |
|---|---|---|
| C/C(F)=C1/OC2NC=CN12 | 22.6 ± 0.7 | +12.5 ± 0.7 |
| C/C(F)=C(/O)n1ccnc1 | 45.2 ± 0.7 | -25.3 ± 0.7 |

---

Start: CC(=O)CC=C=O.c1c[nH]cn1

| product | barrier (kcal/mol) | reaction energy (kcal/mol) |
|---|---|---|
| CC(=O)/C=C/C(=O)C1NC=CN1 | 39.9 ± 0.9 | +5.9 ± 0.8 |
| CC(=O)C/C=C(/O)C1C=NC=N1 | 45.3 ± 0.8 | -1.2 ± 0.8 |
| C=C(CC=C=O)OC1CN=CN1 | 48.0 ± 0.8 | +13.2 ± 0.8 |

---

Start: CC(=C=O)OC(F)(F)F.c1c[nH]cn1

| product | barrier (kcal/mol) | reaction energy (kcal/mol) |
|---|---|---|
| C[C@]1(OC(F)(F)F)C(=O)[C@@H]2N=C[C@H]1N2 | 30.9 ± 2.2 | -12.6 ± 1.0 |
| CC(OC(F)(F)F)C(=O)n1ccnc1 | 44.6 ± 1.0 | -40.4 ± 1.0 |
| O=C=C(CC1N=CCN1)OC(F)(F)F | 71.4 ± 1.0 | +4.7 ± 1.0 |